Computed reactions, easiest found (electronic energies, gas phase; reactants and products apart; ±0.02 eV)

reaction, barrier, reaction energy (eV)
Cl.O=C=C[N+](=O)[O-]>>O=C(Cl)/C=[N+](/[O-])O  0.34  -0.89
Cl.O=C=C[N+](=O)[O-]>>Cl.O=C=C=[N+]([O-])O  0.82  1.07
Cl.O=C=C[N+](=O)[O-]>>O=C(Cl)C[N+](=O)[O-]  1.16  -1.12
Cl.O=C=C[N+](=O)[O-]>>O=[N+]([O-])/C=C(\O)Cl  1.83  -0.81
Cl.O=C=C[N+](=O)[O-]>>O=[N+]([O-])/C(O)=C/Cl  2.86  -0.54